Calculated reactions, lowest barriers found (electronic energies, gas phase; products apart; closed-shell steps only; from a machine-learned potential)

O=NCC#CP

| product | reaction energy (kcal/mol) | barrier (kcal/mol) | kind |
|---|---|---|---|
| Pc1ccno1 | -58.0 ± 0.4 | 40.1 ± 0.5 |  |
| ON1CC1=C=P | +14.6 ± 0.4 | 40.9 ± 0.5 |  |
| [O-]/[NH+]=C\C#CP | -7.7 ± 0.4 | 47.6 ± 0.4 | [1,2] hydrogen shift |
| O/N=C/C#CP | -16.8 ± 0.4 | 57.7 ± 0.4 | [1,3] hydrogen shift |

CCOC1(F)CN(C)C1(C)C

| product | reaction energy (kcal/mol) | barrier (kcal/mol) | kind |
|---|---|---|---|
| C=C.CN1CC(O)(F)C1(C)C | +20.1 ± 0.8 | 70.0 ± 0.8 | loss of ethylene |

C=C(N)C(N)SC

| product | reaction energy (kcal/mol) | barrier (kcal/mol) | kind |
|---|---|---|---|
| C/C(N)=C/N.C=S | +25.3 ± 0.5 | 38.2 ± 0.5 |  |
| C=C(N)C=N.CS | +18.4 ± 0.5 | 46.3 ± 0.5 | loss of methanethiol |
| CSC(C)(N)C=N | -1.8 ± 0.5 | 57.5 ± 0.5 |  |
| C=C(N)C([S-])[NH2+]C | +18.2 ± 0.5 | 72.1 ± 0.5 | [1,3] shift of a group |
| C=C([NH3+])[C-](N)SC | +51.6 ± 0.5 | 79.5 ± 0.5 | [1,3] hydrogen shift |
| C=C=N.C[SH+][CH-]N | +94.5 ± 0.5 | 95.8 ± 0.5 |  |

CC(C)([SiH3])C(O)[SiH3]

| product | reaction energy (kcal/mol) | barrier (kcal/mol) | kind |
|---|---|---|---|
| CC(C)=C[SiH3].O[SiH3] | -18.7 ± 0.5 | 34.5 ± 0.5 |  |
| CC(C)([SiH3])C[SiH2]O | -45.4 ± 0.5 | 45.7 ± 0.5 |  |
| CC(C)([SiH3])C=[SiH2].O | +23.9 ± 0.5 | 65.4 ± 0.5 | loss of water |
| CC(C)[SiH3].O=C[SiH3] | +18.7 ± 0.5 | 89.2 ± 0.5 |  |

C=CCC(O)PC

| product | reaction energy (kcal/mol) | barrier (kcal/mol) | kind |
|---|---|---|---|
| C=CC.CPC=O | +14.4 ± 0.5 | 43.6 ± 0.5 | loss of propene |
| C[C@@H]1C[C@@H](O)P1C | -6.5 ± 0.5 | 49.5 ± 2.1 |  |
| C=CC/C=P\C.O | +12.2 ± 0.5 | 57.5 ± 0.5 | loss of water |
| C=C/C=C/PC.O | +7.1 ± 0.5 | 68.5 ± 0.5 | loss of water |
| CPC1CCCO1 | -8.7 ± 0.5 | 75.5 ± 0.5 |  |
| C=CCC=O.CP | +16.4 ± 0.5 | 79.0 ± 0.5 |  |

C=CCC(C)OC1=NCC1

| product | reaction energy (kcal/mol) | barrier (kcal/mol) | kind |
|---|---|---|---|
| C=CCC(C)OC(=C)N=C | +5.2 ± 0.7 | 38.9 ± 0.7 | ring opening |
| C=C/C=C/C.O=C1CCN1 | -2.4 ± 0.7 | 41.3 ± 0.7 |  |
| C=C/C=C\C.O=C1CCN1 | -1.3 ± 0.7 | 44.7 ± 0.7 |  |
| C=CCC=C.O=C1CCN1 | +4.2 ± 0.7 | 46.3 ± 0.7 |  |

CC(C)CN1C[C@@H](C)[C@]1(C)O

| product | reaction energy (kcal/mol) | barrier (kcal/mol) | kind |
|---|---|---|---|
| C/C(O)=N/CC(C)C.C=CC | +8.9 ± 0.8 | 68.1 ± 2.1 | retro-[2+2] cycloaddition |
| C[C-](C)C[NH+]1CC(C)C1(C)O | +78.1 ± 0.8 | 78.6 ± 0.8 | [1,3] hydrogen shift |

C=C=NC(Cl)=C=C(C)SC

| product | reaction energy (kcal/mol) | barrier (kcal/mol) | kind |
|---|---|---|---|
| C#C/N=C(Cl)\C=C(/C)SC | -2.9 ± 0.7 | 50.0 ± 0.7 | [1,5] hydrogen shift |
| C=C/N=C(/Cl)C1=C(SC)C1 | +4.9 ± 0.7 | 57.5 ± 0.7 |  |
| C=C=N/C(Cl)=C(\C)C(C)=S | -17.6 ± 0.7 | 67.1 ± 0.7 | [1,3] shift of a group |
| C=C(C)/N=C(/Cl)C#CSC | -7.9 ± 0.7 | 74.4 ± 0.7 | [1,5] shift of a group |